Loss of hydrogen cyanide: 12 computed examples (electronic energies, gas phase; products apart; closed-shell steps only; ±0.6 kcal/mol)

barrier, reaction energy in kcal/mol
CC1=CC(C)(C#N)OC1 | C#N.Cc1coc(C)c1 | 46.5 | 6.7
CC/C(=C/SC=N)CS | C#N.CCC(C=S)CS | 37.5 | 13.8
N=CN1CCSC1 | C#N.C1CSCN1 | 64.8 | 14.0
C=NC(C#CF)OC | C#N.COC=C=CF | 33.6 | -15.6
CC1=C(F)P(C#N)NCC1N | C#N.CC1=C(N)CNP=C1F | 53.3 | 25.1
C=N[SiH2]O/C=C/C | C#N.C/C=C/O[SiH3] | 69.7 | 25.0
CCC/C(O)=C/SC=N | C#N.CCC/C(O)=C/S | 68.5 | 13.2
N=CCC1=CCC1=O | C#N.CC1=CCC1=O | 97.3 | 7.2
CC(Cl)(C=N)C1=CCCN1S | C#N.CC(Cl)C1=CCCN1S | 97.1 | 7.8
CC/C(=C/SC=N)CS | C#N.CC/C(=C/S)CS | 61.4 | 12.4
CCC/C(O)=C/SC=N | C#N.CCCC(O)C=S | 43.4 | 19.0
C=N[C@@H]1C=C(S)C[C@@H]1[SiH3] | C#N.[SiH3][C@@H]1C=C[C@@H](S)C1 | 48.8 | 4.4